Calculated relative energies of isomers, kcal/mol (gas phase, electronic energies; best shapes found)

C=C(O)COC=O < O=C1COCOC1 < OC1=COCOC1 < C1OC[C@H]2O[C@H]2O1 < C1OCC2(CO2)O1
0, 12 ± 1, 20 ± 1, 28 ± 1, 31 ± 1

---

CC1(Cl)CNC2=C(C[SiH2]C2)O1 < Cl[C@H]1CCN=C2C[SiH2]C[C@@H]2O1 < C=NC1=C(OC(C)Cl)C[SiH2]C1 < C[C@H](Cl)O[C@]12CN=C1C[SiH2]C2 < C/N=C1\C[Si@H]2C[C@@]12O[C@H](C)Cl
0, 11 ± 1, 24 ± 1, 34 ± 1, 60 ± 1

---

CSC(C)C(=O)O < CSCCC(=O)O < CSC1CC1(O)O
0, 1 ± 1, 37 ± 1

---

C=C(O)COC(=O)Br < C=C(CO)OC(=O)Br ≈ C=C1COC(O)(Br)O1
0, 6 ± 1, 6 ± 1

---

CC1=C(S)C(F)(S)NN1 < CC1=C(S)C(F)([S-])[NH2+]N1 < C[C@H]1[N-]N[C@](F)(S)C1=[SH+]
0, 20 ± 1, 43 ± 2

---

C=C(C)[SiH](C)O/C=N/CC < CCN(C=O)[C@]1(C)C[Si@H]1C < C=[SiH]C(C)(C)N(C=O)CC
0, 33 ± 1, 53 ± 1